Isomers, calculated energies in eV (gas phase, electronic energies; best shapes found; from a machine-learned potential, ±0.03 eV)

C[C@H]1P(C)OS[C@]1(C)CS < C[C@H](P(C)OS)[C@]1(C)CS1 < C/C(CS)=C(/C)P(C)OS
0.00, 0.66, 0.81